Loss of ketene, calculated (gas phase, electronic energies; products apart; closed-shell steps only)

barrier, reaction energy in kcal/mol
CC(=O)OC=C=CO | C=C=O.O=C/C=C\O | 49.9 ± 0.3 | +10.2 ± 0.3
CC(=O)OC=C=CF | C=C=O.O=C/C=C\F | 51.0 ± 0.6 | +9.6 ± 0.6
CC(=O)NC=C=CC(F)(F)F | C=C=O.N=C/C=C/C(F)(F)F | 76.7 ± 0.8 | +22.4 ± 0.8
C=C=COC(C)=O | C=C=CO.C=C=O | 74.7 ± 0.3 | +36.6 ± 0.3
COC(=O)C=C=CC(C)=O | C#CCC(=O)OC.C=C=O | 71.2 ± 0.4 | +34.2 ± 0.4
C=C=CNC(C)=O | C=C=O.C=CC=N | 60.3 ± 0.5 | +22.7 ± 0.5
CC(=O)OC=C=COC(C)=O | C=C=O.CC(=O)OC=C=CO | 74.3 ± 0.5 | +35.5 ± 0.5
CC(=O)OC=C=CF | C=C=O.O=C/C=C/F | 53.7 ± 0.6 | +8.7 ± 0.6
CC(=O)OC=C=CC(C)C | C=C=O.CC(C)/C=C\C=O | 55.3 ± 0.4 | +13.7 ± 0.4
CC(=O)OC=C=CCCO | C=C=O.O=C/C=C\CCO | 56.3 ± 0.4 | +12.5 ± 0.4